Computed reactions, easiest found (electronic energies, gas phase; reactants and products apart; from a machine-learned potential)

**CN1OCC1C=C=S**

| product | barrier (kJ/mol) | reaction energy (kJ/mol) |
|---|---|---|
| C[N+]12OCC1C=C2[S-] | 63 ± 2 | +51 ± 2 |
| CN1[C@H]2C(=S)OC[C@H]21 | 185 ± 9 | -219 ± 2 |

**CC[BH-]1[NH2+]C1C.N#CC1(S)CO1**

| product | barrier (kJ/mol) | reaction energy (kJ/mol) |
|---|---|---|
| CC[BH-]1C(C)[NH+]1CC(O)(S)C#N | 211 ± 4 | -138 ± 4 |

**OSC1=CC(Cl)COO1**

| product | barrier (kJ/mol) | reaction energy (kJ/mol) |
|---|---|---|
| C=O.O=C(/C=C/Cl)SO | 50 ± 3 | -183 ± 3 |
| C=O.O=C(/C=C\Cl)SO | 66 ± 3 | -177 ± 3 |
| O=C(/C=C\COCl)SO | 202 ± 9 | -93 ± 3 |